Computed reactions and their energies (gas phase, electronic energies; products apart; closed-shell steps only; ±4 kJ/mol)

# COP(=O)(OC)O[C@H]1C[C@@H](N)CO1
- COP(=O)(OC)OC1CC=CO1.N: energy change 63 kJ/mol
- COP(=O)(OC)OC(C)OCC=N: energy change 48 kJ/mol